Computed reactions, easiest found (gas phase, no zero-point energy; products apart; closed-shell steps only)

CO[C@@H](C)[C@](C)(NO)SS

| product | reaction energy (kcal/mol) | barrier (kcal/mol) | kind |
|---|---|---|---|
| CO[C@@H](C)[C@](C)([NH2+][O-])SS | +18.4 ± 0.7 | 52.4 ± 0.7 | [1,2] hydrogen shift |
| CN[C@@](O)(SS)[C@H](C)OC | -31.1 ± 0.7 | 85.4 ± 0.7 |  |
| CO[C@@H](C)[C@@H](C)SS.N=O | +30.6 ± 0.7 | 104.4 ± 0.8 |  |

NSC(=O)C(O)=S

| product | reaction energy (kcal/mol) | barrier (kcal/mol) | kind |
|---|---|---|---|
| NSC1(O)SC1=O | +23.0 ± 0.5 | 29.5 ± 0.5 |  |
| NSC(=O)C(=O)S | -1.6 ± 0.5 | 34.2 ± 0.5 | [1,3] hydrogen shift |

S=C=NC1(Br)C=C1

| product | reaction energy (kcal/mol) | barrier (kcal/mol) | kind |
|---|---|---|---|
| N#CSC1C=C1Br | +6.6 ± 0.5 | 33.2 ± 0.5 | [3,3] sigmatropic shift |
| S=C1C=CC(Br)=N1 | -34.6 ± 0.5 | 44.0 ± 2.1 | [1,3] shift of a group |
| S=C=NC1C=C1Br | +1.4 ± 0.5 | 45.6 ± 0.5 | [1,3] shift of a group |